Computed reactions and barriers (gas phase, no zero-point energy; reactants and products apart; closed-shell steps only)

CN[CH:1](C(C)C)[O:2][CH3:3]>>CN[C:1](C(C)C)=[O:2].[CH4:3]
broken C1-H4, O2-C3; formed C3-H4
Ea = 408 ± 3 kJ/mol, energy change -88 ± 2 kJ/mol

---

BrCN=[C:1]=[O:2].CC(C=[CH2:4])=[CH2:3]>>CC1=C[CH2:4][O:2]/[C:1](=N/CBr)[CH2:3]1
formed C1-C3, O2-C4
Ea = 138 ± 3 kJ/mol, energy change -44 ± 3 kJ/mol

C=C(C)[CH:3]=[CH2:4].O=[C:2]=N[CH2:1]Br>>C=C(C)[CH2:3][CH2:4][C:2](=O)/N=[CH:1]\Br
broken C1-H5; formed C2-C4, H5-C3
Ea = 139 ± 3 kJ/mol, energy change -56 ± 3 kJ/mol

BrCN=[C:1]=[O:2].C=CC(=[CH2:3])[CH3:4]>>C=CC([CH2:3]/[C:1](=N\CBr)[OH:2])=[CH2:4]
broken C4-H5; formed C1-C3, O2-H5
Ea = 147 ± 3 kJ/mol, energy change -25 ± 3 kJ/mol

C=CC(=[CH2:3])[CH3:4].O=[C:2]=[N:1]CBr>>C=CC([CH2:3][N:1](CBr)[CH:2]=O)=[CH2:4]
broken C4-H5; formed N1-C3, C2-H5
Ea = 240 ± 3 kJ/mol, energy change -49 ± 3 kJ/mol

---

C[Si](C)(C)/[CH:1]=C/[N:2]=[N+:3]=[N-]>>C[Si](C)(C)[CH:1]1C=[N:2]1.N#[N:3]
broken N2-N3; formed C1-N2
Ea = 139 ± 9 kJ/mol, energy change -90 ± 3 kJ/mol

C[Si](C)(C)/C=[CH:1]/N=[N+]=[N-:2]>>C[Si](C)(C)C=[C:1]=NN=[NH:2]
broken C1-H3; formed N2-H3
Ea = 261 ± 3 kJ/mol, energy change 81 ± 3 kJ/mol

C[Si](C)(C)/[CH:1]=[CH:2]/[N:3]=[N+]=[N-]>>C[Si](C)(C)[C:1]#[CH:2].[N-]=[N+]=[NH:3]
broken C1-H4, C2-N3; formed N3-H4
Ea = 336 ± 3 kJ/mol, energy change 112 ± 3 kJ/mol

---

C=C=C[C:3](Br)=[S:4].CC1C(=[CH2:1])C1=[CH2:2]>>C=C=C[C@@:3]1(Br)[CH2:2]C2=C([C@H]2C)[CH2:1][S:4]1
formed C1-S4, C2-C3
Ea = 68 ± 4 kJ/mol, energy change -109 ± 4 kJ/mol

C=[C:3]=[CH:4]C(=S)Br.CC1C(=[CH2:1])C1=[CH2:2]>>C=[C:3]1[CH2:1]C2=C([C@@H]2C)[CH2:2][C@H:4]1C(=S)Br
formed C1-C3, C2-C4
Ea = 82 ± 4 kJ/mol, energy change -160 ± 4 kJ/mol

C=C1C(=[CH2:1])[CH:2]1C.C=C=C[C:3](Br)=[S:4]>>C=C=C[CH:3](Br)[S:4][CH2:1]C1=[C:2](C)C1=C
broken C2-H5; formed C1-S4, H5-C3
Ea = 127 ± 4 kJ/mol, energy change -58 ± 4 kJ/mol

---

C/[CH:1]=C/C(=C(/N)[CH3:2])C([SiH3])CCl>>C[CH2:1]/C=C(\C(N)=[CH2:2])C([SiH3])CCl
broken C2-H3; formed C1-H3
Ea = 171 ± 3 kJ/mol, energy change 18 ± 3 kJ/mol

C/C(N)=C(\C=[CH:1]\C)C(CCl)[SiH3:2]>>CC(=[NH2+])/C(=C/[CH2:1]C)C(CCl)[SiH2-:2]
broken Si2-H3; formed C1-H3
Ea = 239 ± 9 kJ/mol, energy change 201 ± 9 kJ/mol

C/C(=C(\C=[CH:1]\C)[CH:3]([SiH3])[CH2:4][Cl:5])[NH2:2]>>CC(/C(=C/[CH2:1]C)[C:3]([SiH3])=[CH2:4])=[NH:2].[ClH:5]
broken N2-H6, C3-H7, C4-Cl5; formed C1-H7, Cl5-H6
Ea = 242 ± 3 kJ/mol, energy change 55 ± 3 kJ/mol

C/C=C/[C:1](C([SiH3])CCl)=[C:2](/N)[CH3:3]>>C/C=C/[C@@:1]1([C@@H]([SiH3])CCl)[C@H:2](N)[CH2:3]1
broken C3-H4; formed C1-C3, C2-H4
Ea = 345 ± 9 kJ/mol, energy change 68 ± 3 kJ/mol

C/C=C/[C:1](=C(\C)[NH2:2])C([SiH3])CCl>>C/C=C/[C@@H:1](C(C)=[NH:2])[C@@H]([SiH3])CCl
broken N2-H3; formed C1-H3
Ea = 370 ± 3 kJ/mol, energy change 6 ± 3 kJ/mol

---

O=C(O)CC[N:1]=[C:2]=O.[PH3:3]>>O=C(O)CC[N:1]([CH:2]=O)[PH2:3]
broken P3-H4; formed N1-P3, C2-H4
Ea = 236 ± 3 kJ/mol, energy change -75 ± 3 kJ/mol

O=C(O)CC[N:1]=[C:2]=O.[PH3:3]>>O=C(O)CC[NH:1][C:2](=O)[PH2:3]
broken P3-H4; formed N1-H4, C2-P3
Ea = 242 ± 3 kJ/mol, energy change -75 ± 3 kJ/mol

O=C(O)CCN=[C:1]=[O:2].[PH3:3]>>O=C(O)CC/N=[CH:1]/[O:2][PH2:3]
broken P3-H4; formed C1-H4, O2-P3
Ea = 271 ± 3 kJ/mol, energy change -24 ± 3 kJ/mol

O=C=NCC[C:1](O)=[O:2].[PH3:3]>>O=C=NCC[CH:1](O)[O:2][PH2:3]
broken P3-H4; formed C1-H4, O2-P3
Ea = 303 ± 3 kJ/mol, energy change -8 ± 3 kJ/mol

---

CCC(Cl)(OCF)[CH2:1][CH2:2][NH2:3]>>CCC(Cl)(OCF)[CH:1]=[CH2:2].[NH3:3]
broken C1-H4, C2-N3; formed N3-H4
Ea = 262 ± 3 kJ/mol, energy change 67 ± 3 kJ/mol

CC[C:1](Cl)([CH2:2][CH2:3]N)[O:4]CF>>CC[C:1](Cl)([CH2:2][O:4]CF)[CH2:3]N
broken C1-O4, C2-C3; formed C1-C3, C2-O4
Ea = 397 ± 3 kJ/mol, energy change 13 ± 3 kJ/mol

CCC(Cl)(OCF)[CH2:1][CH2:2][NH2:3]>>CCC(Cl)(OCF)[CH3:1].[CH2:2]=[NH:3]
broken C1-C2, N3-H4; formed C1-H4
Ea = 469 ± 3 kJ/mol, energy change 85 ± 3 kJ/mol

---

CSC[N:1]=[C:2]=O.O[BH2:3]>>CSC[N:1]([CH:2]=O)[BH:3]O
broken B3-H4; formed N1-B3, C2-H4
Ea = 45 ± 2 kJ/mol, energy change -206 ± 2 kJ/mol

B[OH:3].CSC[N:1]=[C:2]=O>>B[O:3][C:2](=O)[NH:1]CSC
broken O3-H4; formed N1-H4, C2-O3
Ea = 153 ± 2 kJ/mol, energy change -78 ± 2 kJ/mol